Calculated relative energies of isomers, kJ/mol (gas phase, electronic energies; best shapes found)

O=C1OC2=NC=C[C@@]23O[C@@H]13 < O=C1COC2=C(N=C=C2)O1 < O=C1COC2=C=CN=C2O1 < [O-]C1=COC2C=C=[N+]=C2O1 < OC1=COC2=C(N=C=C2)O1
0, 197 ± 9, 204 ± 9, 257 ± 9, 263 ± 9

---

C=C([O-])C(=N)C(=[NH2+])O < CC1=C(C(=N)O)NO1 < C=C1ON/C1=C(/N)O
0, 95 ± 2, 150 ± 2

---

CN(CC(F)(F)F)N=O < CO/N=N/CC(F)(F)F < C/N=N/OCC(F)(F)F
0, 27 ± 3, 37 ± 3

---

CN(C[SiH3])N=O < CO/N=N/C[SiH3] < C/N=N/OC[SiH3] < CNC[SiH2]N=O
0, 30 ± 2, 38 ± 2, 38 ± 9

---

C/C=C1/S[C@@H](Br)CN[C@@H]1O < CC/C(=C/O)SC(Br)C=N < CC/C(=C\O)SC(Br)C=N < CCC(=S)C(O)N/C=C/Br
0, 42 ± 3, 54 ± 3, 59 ± 3